Calculated start, saddle point and product (gas phase, no zero-point energy; ±0.5 kcal/mol)

CCC[C@@H]1C[C@@H]1N → CCCC(C)C=N

Reactant (Å):
C -0.124 -0.500 -2.768
C 0.527 -0.529 -1.394
C -0.497 -0.568 -0.266
C 0.146 -0.596 1.096
C -0.568 -0.032 2.301
C 0.653 0.657 1.740
N 0.598 1.913 1.035
H 0.621 -0.472 -3.563
H -0.760 0.379 -2.878
H -0.748 -1.381 -2.924
H 1.165 0.347 -1.260
H 1.178 -1.403 -1.311
H -1.169 0.292 -0.352
H -1.137 -1.449 -0.379
H 0.748 -1.479 1.276
H -0.493 -0.549 3.247
H -1.520 0.446 2.114
H 1.562 0.555 2.315
H 0.460 2.672 1.690
H -0.190 1.936 0.401

Transition state (Å), 59.0 kcal/mol above it:
C 0.341 -0.865 -2.722
C 0.792 -0.641 -1.286
C -0.378 -0.467 -0.330
C 0.047 -0.223 1.118
C -1.181 -0.024 2.057
C 0.716 1.071 1.364
N -0.108 2.065 1.107
H 1.189 -0.989 -3.395
H -0.248 -0.019 -3.077
H -0.281 -1.756 -2.798
H 1.431 0.246 -1.236
H 1.409 -1.480 -0.955
H -1.011 0.361 -0.656
H -1.009 -1.360 -0.345
H 0.698 -1.045 1.434
H -1.694 -0.960 2.291
H -0.931 0.512 2.976
H 1.673 1.218 1.842
H 0.108 2.981 1.473
H -1.109 1.617 1.257

Product (Å), at -14.3 kcal/mol:
C 0.191 -0.666 -2.729
C 0.719 -0.437 -1.320
C -0.409 -0.312 -0.305
C 0.063 -0.125 1.130
C -1.080 -0.326 2.129
C 0.674 1.222 1.391
N 0.608 2.182 0.559
H 1.002 -0.739 -3.453
H -0.455 0.157 -3.035
H -0.392 -1.586 -2.786
H 1.324 0.469 -1.298
H 1.371 -1.267 -1.033
H -1.050 0.530 -0.578
H -1.029 -1.213 -0.348
H 0.834 -0.871 1.352
H -1.488 -1.332 2.043
H -0.746 -0.180 3.157
H 1.150 1.329 2.371
H 1.049 3.016 0.943
H -1.882 0.386 1.930

Bond lengths, start to saddle to product (Å; atoms in order): C5-C6 1.51, 2.30, 2.45; N7-H20 1.01, 1.11, 3.36; C5-H20 2.76, 1.83, 1.09